Isomers by computed energy, kcal/mol (electronic energies, gas phase; best shapes found; ±0.7 kcal/mol)

| isomer | energy |
|---|---|
| CC(C)(S)C(N)C=O | 0.0 |
| CC(C)(S)/C(N)=C\O | 10.2 |
| C[C@]1(S)C[C@@H](O)[C@@H]1N | 11.1 |
| CC(C)(S)[C@H]1N[C@@H]1O | 19.1 |

| isomer | energy |
|---|---|
| O=C(O)CC(=O)CB(O)O | 0.0 |
| C=CC(OC(=O)O)B(O)O | 14.7 |
| O=C(O)/C=C/C(O)B(O)O | 17.6 |
| O=C(O)C[C@H]1O[C@@H]1B(O)O | 25.2 |
| C=C(O)OC(C=O)B(O)O | 40.4 |
| OB(O)[C@H]1O[C@@H]1C=C(O)O | 49.0 |